Isomers, calculated energies in kcal/mol (electronic energies, gas phase; best shapes found; ±0.6 kcal/mol)

CC(=O)C(C)(BN)C=O < CO[C@@H]1BNC(=O)[C@H]1C < CO[C@@H]1BNC(=O)[C@@H]1C < COC(BN)C(C)=C=O < COC1C(C)=C1OBN
0.0, 4.0, 4.7, 33.2, 35.4

C1CC2=C(C1)S[SiH2]2 < C1=C2[SiH2]SC2CC1 < [SiH3]C1=CCCC1=S < [SiH3]C1=CCC=C1S < [SiH3]C1=C(S)CC=C1 < C/C=C\C([SiH3])=C=S < C=C/C([SiH3])=C1\CS1 < [SiH2]=C1[C@@H]2CC[C@]12S
0.0, 2.5, 12.2, 18.9, 19.2, 34.0, 42.5, 77.8

C=C1CC(F)N1C=S < C=C(/C=C\F)/N=C\S < C#CCC(F)/N=C/S < C#CCC(F)/N=C\S
0.0, 8.4, 18.5, 21.1

C=C[C@]12CC[C@@H](C)[C@H]1S2 < C=C=C1CC[C@@H](C)[C@H]1S < C=CCC/C(C=C)=C/S < C=C=C(C=S)CCCC < CC#CCCC(C)C=S < C=C=CCCC(C)C=S
0.0, 19.9, 24.1, 30.6, 33.3, 36.8